Addition, calculated (gas phase, no zero-point energy; relative to separate molecules; closed-shell steps only; ±0.03 eV)

reaction energy in eV
BC#CC#CC.CN1C=C1CF → [BH2-]=C=C=C=C(C)[N+]1(C)C=C1CF: +0.11
CNN(C)C#N.NCS → CNN(C)C(=N)SCN: -0.90
C1OCPO1.C=C=NC(O)S → C=CN(C(O)S)P1COCO1: -1.84
BrC=C1CCC1.C=C(C)[SiH2]O → C[C@@H](C[C@@H](Br)C1=CCC1)[SiH2]O: -1.03
CC/C=C(/Cl)Br.C[SiH2]C(N)=S → CCCC(Cl)(Br)S/C(N)=[SiH]\C: +0.49
C#C[C@@H]1O[C@H]1N.CC(=O)C(O)O → CC(=O)[C@H](O)O/C=C/[C@@H]1O[C@H]1N: -1.39
C1CC2NN2C1.C=C=NC#CC → C=C(N=C=CC)C12CCCN1N2: -1.77